Easiest reactions found, calculated (electronic energies, gas phase; reactants and products apart; from a machine-learned potential)

Reactant: CNC.[N-]=[N+]=CN
Product: CN(C)N/N=C\N
Barrier: 41.1 ± 2.1 kcal/mol
Reaction energy: -15.1 ± 0.5 kcal/mol

Reactant: CNC.[N-]=[N+]=CN
Product: CNCN/N=C\N
Barrier: 41.9 ± 0.5 kcal/mol
Reaction energy: -32.6 ± 0.5 kcal/mol

Reactant: CNC.[N-]=[N+]=CN
Product: C=N/N=C\N.CN
Barrier: 77.5 ± 2.1 kcal/mol
Reaction energy: -22.1 ± 0.5 kcal/mol

---

Reactant: C/C(F)=C(/CCl)C(S)C=O
Product: C/C(F)=C(/CCl)[C@@H]1S[C@H]1O
Barrier: 36.8 ± 0.7 kcal/mol
Reaction energy: 4.2 ± 0.7 kcal/mol

Reactant: C/C(F)=C(/CCl)C(S)C=O
Product: C=C(F)/C(=C\C=O)CCl.S
Barrier: 53.6 ± 0.7 kcal/mol
Reaction energy: 20.6 ± 0.7 kcal/mol

Reactant: C/C(F)=C(/CCl)C(S)C=O
Product: CC1(F)OCC(S)=C1CCl
Barrier: 62.1 ± 0.7 kcal/mol
Reaction energy: -12.9 ± 0.7 kcal/mol

Reactant: C/C(F)=C(/CCl)C(S)C=O
Product: C/C(F)=C(CCl)\C(S)=C\O
Barrier: 69.6 ± 0.7 kcal/mol
Reaction energy: 1.2 ± 0.7 kcal/mol

Reactant: C/C(F)=C(/CCl)C(S)C=O
Product: C/C(F)=C(\C=S)CCl.C=O
Barrier: 72.0 ± 0.7 kcal/mol
Reaction energy: 23.8 ± 0.7 kcal/mol

Reactant: C/C(F)=C(/CCl)C(S)C=O
Product: C=C=C(CCl)C(S)C=O.F
Barrier: 77.0 ± 0.7 kcal/mol
Reaction energy: 26.7 ± 0.7 kcal/mol

Reactant: C/C(F)=C(/CCl)C(S)C=O
Product: O[C@@H]1CC(F)=C(CCl)[C@H]1S
Barrier: 81.0 ± 0.7 kcal/mol
Reaction energy: -8.5 ± 0.7 kcal/mol